[R]COP(=O)([O-])O ([1,4] hydrogen shift): calculated barriers against R (gas phase, electronic energies; lowest routes found; from a machine-learned potential, ±3 kJ/mol)

R = 4-pyridyl: O=P([O-])(O)OCc1ccncc1 → O=P(O)(O)OC=C1C=C[N-]C=C1

barrier, kJ/mol
COC(=O)COP(=O)([O-])O → CO/C([O-])=C/OP(=O)(O)O: 92
O=CCOP(=O)([O-])O → O=P(O)(O)O/C=C/[O-]: 117
O=[N+]([O-])c1ccc(COP(=O)([O-])O)cc1 → O=P(O)(O)OC=C1C=CC(=[N+]([O-])[O-])C=C1: 118
O=C(O)COP(=O)([O-])O → O=P(O)(O)O/C=C(/[O-])O: 120
N#Cc1ccc(COP(=O)([O-])O)cc1 → N#Cc1ccc([CH-]OP(=O)(O)O)cc1: 129
O=P([O-])(O)OCc1ccncc1 → O=P(O)(O)OC=C1C=C[N-]C=C1: 132
CC(=O)COP(=O)([O-])O → C/C([O-])=C/OP(=O)(O)O: 134
NC(=O)COP(=O)([O-])O → N/C([O-])=C\OP(=O)(O)O: 175